Easiest reactions found, calculated (gas phase, no zero-point energy; relative to separate molecules; ±1.3 kcal/mol)

reaction, barrier, reaction energy (kcal/mol)
c1cc[nH]c1.c1ccc(Oc2ccccn2)cc1>>C1=C[C@H]2[C@H]3C=C[C@](Oc4ccccc4)(N=C3)[C@H]2N1  41  18